Reactions found by calculation (gas phase, electronic energies; reactants and products apart; closed-shell steps only)

CC(CF)=[S:1].O[C:2]1(F)[NH:3][S:4]1 → CC(CF)=[S:1]=[S:4].O[C:2](F)=[NH:3] (exchange): broken C2-S4, N3-S4; formed S1-S4; barrier 37 ± 3 kJ/mol, ΔE = -121 ± 3 kJ/mol

C[C:1](CF)=[S:2].FC1([OH:3])NS1 → C[C@:1](CF)([SH:2])[O:3][C@]1(F)NS1 (addition): broken O3-H4; formed C1-O3, S2-H4; barrier 159 ± 3 kJ/mol, ΔE = -42 ± 3 kJ/mol

O=[C:3]([CH2:2]C#[C:1]CC1CO1)[OH:4] → C(=[CH:1]CC1CO1)=[CH2:2].O=[C:3]=[O:4] (loss of carbon dioxide): broken C2-C3, O4-H5; formed C1-H5; barrier 187 ± 2 kJ/mol, ΔE = -21 ± 2 kJ/mol

O=C(O)CC#C[CH2:1][CH:2]1C[O:3]1 → O=C(O)CC#C/[CH:1]=[CH:2]/C[OH:3] (rearrangement): broken C1-H4, C2-O3; formed O3-H4; barrier 248 ± 2 kJ/mol, ΔE = -51 ± 2 kJ/mol

O=C(O)CC#CC[CH:1]1[CH2:2][O:3]1 → O=C(O)CC#CC[C:1]([CH3:2])=[O:3] (rearrangement): broken C1-H4, C2-O3; formed C2-H4; barrier 254 ± 9 kJ/mol, ΔE = -120 ± 2 kJ/mol

OC([CH2:3][C:1]#[C:2]CC1CO1)=[O:4] → Oc1[cH:3][cH:1][c:2](CC2CO2)[o:4]1 (rearrangement): broken C3-H5; formed C1-H5, C2-O4; barrier 293 ± 2 kJ/mol, ΔE = -46 ± 2 kJ/mol

O=[C:2]([CH2:1]C#CCC1CO1)[OH:3] → O=[C:2]=[CH:1]C#CCC1CO1.[OH2:3] (loss of water): broken C1-H4, C2-O3; formed O3-H4; barrier 311 ± 2 kJ/mol, ΔE = 143 ± 2 kJ/mol

O=[C:2]([CH2:1]C#CCC1CO1)[OH:3] → C(#C[CH3:1])CC1CO1.O=[C:2]=[O:3] (loss of carbon dioxide): broken C1-C2, O3-H4; formed C1-H4; barrier 312 ± 2 kJ/mol, ΔE = -34 ± 2 kJ/mol

C=CS/C(=C/[CH3:1])C(C)=[O:2] → C=CS/C(C=[CH2:1])=C(\C)[OH:2] ([1,5] hydrogen shift): broken C1-H3; formed O2-H3; barrier 137 ± 3 kJ/mol, ΔE = 35 ± 3 kJ/mol

C/C=[C:3](\C(C)=[O:4])[S:2]C=[CH2:1] → CC=[C:3]=C(C)[O:4][CH2:1]C=[S:2] ([3,3] sigmatropic shift): broken S2-C3; formed C1-O4; barrier 216 ± 3 kJ/mol, ΔE = 138 ± 3 kJ/mol

C=CS/C(C(C)=[O:3])=[CH:1]/[CH3:2] → C=CSC1=C(C)[O:3][CH2:2][CH2:1]1 (rearrangement): broken C2-H4; formed C1-H4, C2-O3; barrier 285 ± 3 kJ/mol, ΔE = 1 ± 3 kJ/mol

C=N[C:1](C(CC)[SH:3])=[O:2] → C=N[C@:1]1([OH:2])[C@@H](CC)[S:3]1 (rearrangement): broken S3-H4; formed C1-S3, O2-H4; barrier 139 ± 2 kJ/mol, ΔE = 55 ± 2 kJ/mol

CCC(C(=O)[N:2]=[CH2:1])[SH:3] → CCC1C(=O)[NH:2][CH2:1][S:3]1 (rearrangement): broken S3-H4; formed C1-S3, N2-H4; barrier 173 ± 2 kJ/mol, ΔE = -102 ± 2 kJ/mol

CC[CH:3]([C:2](=O)N=[CH2:1])[SH:4] → CC[CH:3]=[S:4].O=[C:2]=N[CH3:1] (fragmentation): broken C2-C3, S4-H5; formed C1-H5; barrier 196 ± 2 kJ/mol, ΔE = 39 ± 2 kJ/mol

CC[CH:3](S)C(N=[CH2:1])=[O:2] → CC[C:3]1(S)/C(=N\[CH3:1])[O:2]1 (rearrangement): broken C3-H4; formed C1-H4, O2-C3; barrier 254 ± 2 kJ/mol, ΔE = 120 ± 2 kJ/mol

C=NC(=[O:1])[CH:2](S)CC → C=N/C([OH:1])=[C:2](\S)CC ([1,3] hydrogen shift): broken C2-H3; formed O1-H3; barrier 283 ± 2 kJ/mol, ΔE = 51 ± 2 kJ/mol

C=CCC(N)=[C:1]=NCS[NH2:2] → C=CC/C(N)=[CH:1]\[N-]C[S+]=[NH:2] ([1,5] hydrogen shift): broken N2-H3; formed C1-H3; barrier 153 ± 3 kJ/mol, ΔE = 66 ± 9 kJ/mol

C=CCC([NH2:1])=[C:2]=NCSN → C=CCC(=[NH:1])/[CH:2]=N/CSN ([1,3] hydrogen shift): broken N1-H3; formed C2-H3; barrier 203 ± 3 kJ/mol, ΔE = -72 ± 3 kJ/mol

NSCN=[C:4]=C(C[CH:2]=[CH2:1])[NH2:3] → NSC/N=[C:4]1\C(=[NH:3])C[CH:2]1[CH3:1] (rearrangement): broken N3-H5; formed C1-H5, C2-C4; barrier 209 ± 3 kJ/mol, ΔE = -66 ± 3 kJ/mol

NSCN=[C:4]=C(C[CH:2]=[CH2:1])[NH2:3] → NSC/N=[C:4]1/C(=[NH:3])C[CH2:2][CH2:1]1 (rearrangement): broken N3-H5; formed C1-C4, C2-H5; barrier 267 ± 9 kJ/mol, ΔE = -152 ± 3 kJ/mol

CC[CH2:1][C:2](C)(CCl)[CH2:3]C=[S:4] → C(=[CH2:3])[SH:4].CC/[CH:1]=[C:2](\C)CCl (fragmentation): broken C1-H5, C2-C3; formed S4-H5; barrier 207 ± 3 kJ/mol, ΔE = 102 ± 3 kJ/mol

CC(CC=S)(CC[CH3:1])[CH2:2][Cl:3] → CC1(CC=S)CC[CH2:1][CH2:2]1.[ClH:3] (loss of hydrogen chloride): broken C1-H4, C2-Cl3; formed C1-C2, Cl3-H4; barrier 339 ± 3 kJ/mol, ΔE = 13 ± 3 kJ/mol

CCC[C:1](CC=S)([CH3:2])[CH2:3]Cl → CCC[C:1](CC=S)=[CH2:2].Cl[CH3:3] (loss of chloromethane): broken C1-C3, C2-H4; formed C3-H4; barrier 380 ± 9 kJ/mol, ΔE = 103 ± 3 kJ/mol

CC(CCl)(CC=S)[CH2:3][CH2:2][CH3:1] → CC(CCl)(CC=S)[CH3:3].[CH2:1]=[CH2:2] (loss of ethylene): broken C1-H4, C2-C3; formed C3-H4; barrier 394 ± 9 kJ/mol, ΔE = 103 ± 3 kJ/mol

C[C@@H]1CC[NH:1][C@@H:2]([Cl:3])[C@]1(C)F → C[C@@H]1CC[N:1]=[CH:2][C@]1(C)F.[ClH:3] (loss of hydrogen chloride): broken N1-H4, C2-Cl3; formed Cl3-H4; barrier 95 ± 3 kJ/mol, ΔE = 79 ± 3 kJ/mol

C[C@@H]1CCN[C@@H](Cl)[C@:1]1([CH3:2])[F:3] → C[C@@H]1CCN[C@@H](Cl)[C:1]1=[CH2:2].[FH:3] (loss of hydrogen fluoride): broken C1-F3, C2-H4; formed F3-H4; barrier 247 ± 3 kJ/mol, ΔE = 69 ± 3 kJ/mol

C[C@@H]1CCN[C@@H:1](Cl)[C@:2]1(C)[F:3] → CC1CCN[C:1](Cl)=[C:2]1C.[FH:3] (loss of hydrogen fluoride): broken C1-H4, C2-F3; formed F3-H4; barrier 294 ± 3 kJ/mol, ΔE = 69 ± 3 kJ/mol

C[C@H]1[C@@](C)(F)[C@H](Cl)[NH:3][CH2:2][CH2:1]1 → C[C@@H]([C@@](C)(F)[C@H](Cl)[NH2:3])[CH:1]=[CH2:2] (rearrangement): broken C1-H4, C2-N3; formed N3-H4; barrier 352 ± 3 kJ/mol, ΔE = 79 ± 3 kJ/mol

C[C@H]1[C@@](C)(F)[C@H](Cl)[NH:3][CH2:2][CH2:1]1 → CC([C@@](C)(F)[C@H](Cl)[N:3]=[CH2:2])[CH3:1] (rearrangement): broken C1-C2, N3-H4; formed C1-H4; barrier 455 ± 3 kJ/mol, ΔE = 89 ± 3 kJ/mol

C[C@@H]1CCN[C@@H:1](Cl)[C@@:2]1(F)[CH3:3] → CC(CCN[CH2:1]Cl)[C:2](F)=[CH2:3] (rearrangement): broken C1-C2, C3-H4; formed C1-H4; barrier 472 ± 3 kJ/mol, ΔE = 110 ± 3 kJ/mol

Cl[C:1]#C[CH2:2][CH2:3]C=[CH2:4] → Cl[C:1](=C=[CH2:2])[CH2:4]C=[CH2:3] ([3,3] sigmatropic shift): broken C2-C3; formed C1-C4; barrier 132 ± 2 kJ/mol, ΔE = -27 ± 2 kJ/mol

C=[CH:4][CH2:3][CH2:2]C#[C:1]Cl → C=[C:4]=[CH2:3].Cl[CH:1]=C=[CH2:2] (fragmentation): broken C2-C3, C4-H5; formed C1-H5; barrier 286 ± 2 kJ/mol, ΔE = 130 ± 2 kJ/mol

OC1=COC[C:2]1([NH2:1])[NH2:3] → OC1=COC[C:2]1=[NH:1].[NH3:3] (loss of ammonia): broken N1-H4, C2-N3; formed N3-H4; barrier 223 ± 2 kJ/mol, ΔE = 29 ± 2 kJ/mol

N[C:2]1([NH2:1])C(O)=C[O:4][CH2:3]1 → N/[C:2](=C(\O)C=[O:4])[CH2:3][NH2:1] (rearrangement): broken N1-C2, C3-O4; formed N1-C3; barrier 256 ± 2 kJ/mol, ΔE = -29 ± 2 kJ/mol

N[C:2]1([NH2:1])C(O)=CO[CH2:3]1 → N[c:2]1c(O)co[cH:3]1.[NH3:1] (loss of ammonia): broken N1-C2, C3-H4; formed N1-H4; barrier 297 ± 2 kJ/mol, ΔE = 13 ± 2 kJ/mol

NC1([NH2:1])CO[CH:2]=[C:3]1O → N[C@@]12CO[CH2:2][C@:3]1(O)[NH:1]2 (rearrangement): broken N1-H4; formed N1-C3, C2-H4; barrier 329 ± 2 kJ/mol, ΔE = 54 ± 2 kJ/mol

C[C@@H]1CO[C@@H]2[C@H]1[NH:3][C:2]2=[CH2:1] → C[C@@H]1CO[C@@H]([C:2]#[CH:1])[C@H]1[NH2:3] (rearrangement): broken C1-H4, C2-N3; formed N3-H4; barrier 369 ± 3 kJ/mol, ΔE = 49 ± 3 kJ/mol

C=[C:1]1[NH:2][C@H]2[C@H](C)C[O:3][C@H:4]21 → C=[C:1]=[N:2][C@H]1[C@H](C)C[OH+:3][CH-:4]1 (rearrangement): broken C1-C4, N2-H5; formed O3-H5; barrier 417 ± 3 kJ/mol, ΔE = 335 ± 3 kJ/mol

C=C1[C@@H]2OC[C@@H:3](C)[C@@H:2]2[NH:1]1 → C=C1C(OC[CH2:3]C)[CH:2]=[N:1]1 (rearrangement): broken N1-H4, C2-C3; formed C3-H4; barrier 431 ± 3 kJ/mol, ΔE = 94 ± 3 kJ/mol

C[C@@H]1CO[C@@H:3]2[C@H]1N[C:2]2=[CH2:1] → C[C@@H]1CO[CH2:3][C@H]1N[C:2]#[CH:1] (rearrangement): broken C1-H4, C2-C3; formed C3-H4; barrier 476 ± 3 kJ/mol, ΔE = 85 ± 3 kJ/mol

N=C[C@@H:1]1C(=[O:2])CCO[C@@H:3]1[NH2:4] → N=C/[CH:1]=C(/CCO[CH:3]=[NH:4])[OH:2] (rearrangement): broken C1-C3, N4-H5; formed O2-H5; barrier 130 ± 3 kJ/mol, ΔE = 43 ± 3 kJ/mol

O=C1CCO[C@H:3]([NH2:4])[C@@H:2]1C=[NH:1] → O=C(CCO[CH:3]=[NH:4])/[CH:2]=C\[NH2:1] (rearrangement): broken C2-C3, N4-H5; formed N1-H5; barrier 131 ± 3 kJ/mol, ΔE = -13 ± 3 kJ/mol

N=C[C@@H]1C(=O)CC[O:1][C@@H:2]1[NH2:3] → N=CC(C(=O)CC[OH:1])[CH:2]=[NH:3] (rearrangement): broken O1-C2, N3-H4; formed O1-H4; barrier 250 ± 3 kJ/mol, ΔE = 48 ± 3 kJ/mol

N=C[C@@H:1]1C(=[O:2])CCO[C@@H]1N → N=C[C:1]1=C([OH:2])CCOC1N ([1,3] hydrogen shift): broken C1-H3; formed O2-H3; barrier 273 ± 3 kJ/mol, ΔE = -26 ± 3 kJ/mol

N=C[C@H:1]1[C@@H](N)OC[CH2:3][C:2]1=O → N=C[C:1](C(N)OC[CH3:3])=[C:2]=O (rearrangement): broken C1-H4, C2-C3; formed C3-H4; barrier 345 ± 3 kJ/mol, ΔE = 79 ± 3 kJ/mol

N=C[C@H]1[C@@H]([NH2:3])OCC[C:1]1=[O:2] → N=C[C@H]1[C@@H]2OCC[C@@:1]1([OH:2])[NH:3]2 (rearrangement): broken N3-H4; formed C1-N3, O2-H4; barrier 391 ± 3 kJ/mol, ΔE = 86 ± 3 kJ/mol

NC[CH:1]=C=[CH:2][PH:3][OH:4] → NC[CH2:1]C#[CH:2].[PH:3]=[O:4] (fragmentation): broken C2-P3, O4-H5; formed C1-H5; barrier 141 ± 2 kJ/mol, ΔE = 132 ± 2 kJ/mol

NCC=[C:1]=C[PH:2]O → NC/C=[CH:1]/C=[P:2]/O ([1,3] hydrogen shift): broken P2-H3; formed C1-H3; barrier 169 ± 2 kJ/mol, ΔE = -65 ± 2 kJ/mol

OP[CH:4]=C=[CH:3][CH2:2][NH2:1] → OP[CH2:4]C#[CH:3].[NH:1]=[CH2:2] (fragmentation): broken N1-H5, C2-C3; formed C4-H5; barrier 230 ± 2 kJ/mol, ΔE = 109 ± 2 kJ/mol

NC[CH:1]=C=C[PH:2][OH:3] → NC[C:1]#CC=[PH:2].[OH2:3] (loss of water): broken C1-H4, P2-O3; formed O3-H4; barrier 287 ± 3 kJ/mol, ΔE = 133 ± 2 kJ/mol